Lowest calculated barriers found (electronic energies, gas phase; products apart; ±3 kJ/mol)

# CCCOOC#CC(C)(N)O

| product | barrier (kJ/mol) | reaction energy (kJ/mol) | kind |
|---|---|---|---|
| CC(N)(O)C=C=O.CCC=O | 21 | -361 |  |